Computed reactions, easiest found (electronic energies, gas phase; products apart; machine-learned potential)

product, barrier, reaction energy (kcal/mol)

Start: CC1(O)CCC2=C(CC2)P1
C=C1CCC(C)(O)PC1=C	35.7 ± 0.7	-6.4 ± 0.7  (ring opening)
CC1=PC2=C(CC1)CC2.O	50.6 ± 0.7	+11.6 ± 0.7  (loss of water)
C[C@]12CC[C@@]3(CC[C@@H]3P1)O2	69.7 ± 0.7	+9.1 ± 0.7
CC(=O)CCC1=C(P)CC1	72.7 ± 0.7	+5.7 ± 0.7
CCC1=C(PC(C)=O)CC1	88.8 ± 0.7	+6.4 ± 0.7

Start: NC1ONON1Cl
N/C=N/Cl.O=[NH+][O-]	10.9 ± 0.5	-29.5 ± 0.5  (retro-[3+2] cycloaddition)

Start: C/C=C(\NCF)ON
CC(N)C(=O)NCF	22.5 ± 2.1	-66.0 ± 0.6  ([1,3] shift of a group)
C=N/C(=C\C)ON.F	42.0 ± 0.6	+13.0 ± 0.6  (loss of hydrogen fluoride)
CC/C(=[NH+]/CF)O[NH-]	43.3 ± 0.6	+25.2 ± 0.6  ([1,4] hydrogen shift)

Start: C#C[C@H]1[C@@H](N)C1(C)C
C=C=CC(C)(C)C=N	30.6 ± 0.6	-10.8 ± 0.6
C=C=CC(N)C(=C)C	41.8 ± 0.6	-4.9 ± 0.6